Computed reactions and their energies (gas phase, no zero-point energy; products apart; closed-shell steps only; ±2 kJ/mol)

reactant: NCC(COc1ccccc1)C(=O)O
product: NC[C@H]1CO[C@H]2C=CC=C[C@@H]2OC1=O
reaction energy: 156 kJ/mol

reactant: C/C(=C/CO)SCS
product: C=S.CC(=S)CCO
reaction energy: 80 kJ/mol

reactant: C/C(=C/CO)SCS
product: C/C(S)=C/CO.C=S
reaction energy: 100 kJ/mol

reactant: C/C(=C/CO)SCS
product: C=C(C)SCS.C=O
reaction energy: 76 kJ/mol

reactant: Nc1ccc(CC(CCO)C(=O)O)cc1
product: N=C1C=CC(CC(CCO)C(=O)O)=CC1
reaction energy: 106 kJ/mol